Calculated reactions, lowest barriers found (electronic energies, gas phase; reactants and products apart; closed-shell steps only)

product, barrier, reaction energy (kcal/mol)

CNN/C=C/OC
C=N.COCC=N	39.2 ± 0.5	-5.9 ± 0.5


C=C(C)C(=O)Cl.C=CC(C)NS
CC1=C(Cl)OC[C@H]([C@H](C)NS)C1	29.8 ± 0.8	-16.0 ± 0.8
C=C(C/C(C)=C(\O)Cl)C(C)NS	49.9 ± 0.9	-5.0 ± 0.8
C=C(C[C@H](C)C(=O)Cl)[C@@H](C)NS	77.4 ± 0.8	-23.1 ± 0.8


C=C(C)/N=C(/C=C\N)CC
C=C(C)N/C(=C\C=N)CC	9.9 ± 0.7	1.9 ± 0.7
C/C=C(\C=C/N)N=C(C)C	40.6 ± 0.7	3.0 ± 0.7
C/C=C(/C=C\N)N=C(C)C	47.9 ± 0.7	1.5 ± 0.7
CC/C(=C/CN)N1C=C1C	104.0 ± 0.7	70.8 ± 0.7


C=CC(OF)/C(C)=C\C
C=CC(=O)/C(C)=C\C.F	37.8 ± 0.8	-78.6 ± 0.6
C=C1[C@H](C)CC[C@@H]1OF	70.2 ± 2.1	-18.9 ± 0.6


CC(C)(S)CCO
C=C(C)CCO.S	65.5 ± 0.5	20.4 ± 0.5
CC(C)=CCO.S	66.1 ± 0.5	21.0 ± 0.5
C=CC(C)(C)S.O	70.8 ± 0.5	12.1 ± 0.5
CC(C)=S.CCO	79.7 ± 0.5	19.1 ± 0.5
CC(CS)CCO	86.5 ± 0.5	3.8 ± 0.5
CC(C)(S)CC=O.[H][H]	92.7 ± 0.5	24.5 ± 0.5
C=O.CC(C)(C)S	93.7 ± 0.5	18.2 ± 0.5


C#CS/C=C\C.CC(Br)C=C=N
C/C=C\S/C=C/[C@H](C#N)[C@H](C)Br	19.0 ± 0.8	-64.0 ± 0.8
C#CSC[C@H](C)[C@@H](C#N)[C@@H](C)Br	26.0 ± 0.8	-49.1 ± 0.8